Calculated reaction path (electronic energies, gas phase; ±0.6 kcal/mol)

C=C/N=C(\Cl)OC(=O)F → C=CN(C(=O)F)C(=O)Cl ([1,3] shift of a group)

Reactant (Å):
C -1.747 -1.710 0.392
C -0.668 -1.327 -0.292
N 0.057 -0.206 0.122
C 1.047 0.215 -0.514
Cl 1.776 -0.443 -1.931
O 1.764 1.303 -0.101
C 1.125 2.264 0.613
O 1.599 2.837 1.522
F -0.050 2.551 0.085
H -2.313 -2.572 0.078
H -2.067 -1.162 1.265
H -0.327 -1.857 -1.173

Transition state (Å), 20.3 kcal/mol above it:
C -1.516 -1.256 0.727
C -0.521 -1.136 -0.150
N 0.260 0.014 -0.212
C 1.250 0.326 -0.970
Cl 1.941 -0.576 -2.218
O 1.697 1.493 -0.645
C 0.593 1.586 0.543
O 0.952 1.627 1.663
F -0.356 2.354 0.010
H -2.100 -2.160 0.755
H -1.748 -0.461 1.419
H -0.255 -1.915 -0.855

Product (Å), at -15.4 kcal/mol:
C -0.828 -1.425 1.116
C -0.127 -0.998 0.069
N 0.208 0.348 -0.267
C 1.118 0.629 -1.302
Cl 1.108 -0.553 -2.603
O 1.836 1.571 -1.345
C -0.253 1.406 0.517
O -0.713 1.329 1.604
F -0.192 2.555 -0.139
H -0.990 -2.488 1.187
H -1.229 -0.784 1.880
H 0.261 -1.695 -0.650

Changing bonds at start, saddle and product (Å; atoms numbered as listed): O6-C7 1.36, 1.63, 2.80; N3-C7 2.73, 1.77, 1.40


C#CC(=O)C(=C)OC1CN1C → C#CC(=O)C(=C)OCCN=C

Reactant (Å):
C -3.211 1.059 -2.131
C -2.018 1.173 -2.266
C -0.590 1.350 -2.467
O -0.160 1.954 -3.425
C 0.316 0.762 -1.431
C 1.636 0.963 -1.496
O -0.368 0.061 -0.494
C 0.416 -0.549 0.484
C 0.781 0.185 1.715
N -0.282 -0.829 1.692
C 0.047 -2.098 2.323
H -4.262 0.962 -2.011
H 2.012 1.548 -2.320
H 2.322 0.573 -0.762
H 1.095 -1.298 0.087
H 0.438 1.203 1.833
H 1.715 -0.073 2.200
H 1.105 -2.363 2.217
H -0.189 -2.034 3.383
H -0.560 -2.882 1.875

Transition state (Å), 59.6 kcal/mol above it:
C -2.291 1.803 -1.227
C -1.196 1.522 -1.645
C 0.125 1.219 -2.169
O 0.352 1.194 -3.359
C 1.202 0.981 -1.159
C 2.490 0.983 -1.491
O 0.798 0.851 0.156
C 0.232 -0.340 0.481
C -0.818 -0.303 1.597
N -1.373 -1.606 1.385
C -0.334 -2.437 1.717
H -3.262 2.052 -0.873
H 2.761 1.139 -2.524
H 3.253 0.844 -0.742
H -0.067 -0.952 -0.374
H -1.530 0.494 1.389
H -0.349 -0.147 2.578
H 0.591 -1.858 1.106
H 0.111 -2.288 2.712
H -0.448 -3.482 1.449

Product (Å), at -9.5 kcal/mol:
C -2.300 1.661 -1.461
C -1.138 1.581 -1.775
C 0.255 1.493 -2.189
O 0.583 1.708 -3.337
C 1.249 1.158 -1.120
C 2.555 1.318 -1.336
O 0.750 0.793 0.098
C 0.236 -0.538 0.123
C -0.541 -0.693 1.411
N -1.157 -2.007 1.431
C -0.904 -2.742 2.431
H -3.327 1.735 -1.196
H 2.893 1.677 -2.296
H 3.267 1.108 -0.554
H -0.424 -0.720 -0.727
H -1.333 0.058 1.420
H 0.116 -0.518 2.270
H 1.065 -1.249 0.077
H -0.258 -2.424 3.255
H -1.345 -3.731 2.483

Bond lengths, start to saddle to product (Å; atoms in order): C8-N10 1.42, 2.24, 2.41; C11-H18 1.10, 1.25, 3.41; C8-H18 2.60, 1.68, 1.09


O=C(Cl)CC(F)=C=C=S → Cl.O=C=CC(F)=C=C=S (loss of hydrogen chloride)

Reactant (Å):
O -1.759 -0.325 -1.525
C -0.600 -0.226 -1.733
Cl 0.035 0.021 -3.373
C 0.514 -0.265 -0.710
C -0.002 -0.583 0.650
F -0.410 -1.853 0.743
C -0.074 0.227 1.687
C -0.037 1.190 2.514
S -0.017 2.336 3.578
H 1.012 0.702 -0.716
H 1.238 -1.019 -1.027

Transition state (Å), 48.5 kcal/mol above it:
O -1.821 -0.747 -2.248
C -0.980 -0.336 -1.623
Cl 1.314 -0.545 -3.025
C -0.028 0.066 -0.653
C -0.314 -0.429 0.711
F -0.922 -1.625 0.686
C 0.036 0.147 1.839
C 0.496 0.982 2.684
S 1.032 1.949 3.784
H 0.177 1.130 -0.734
H 0.909 -0.384 -1.330

Product (Å), at 17.9 kcal/mol:
O -1.891 -0.832 -2.360
C -1.369 -0.298 -1.488
Cl 1.829 -0.619 -2.968
C -0.762 0.332 -0.482
C -0.661 -0.292 0.800
F -1.270 -1.493 0.839
C -0.052 0.178 1.880
C 0.617 0.915 2.661
S 1.442 1.769 3.688
H -0.325 1.297 -0.674
H 2.340 -0.752 -1.807

Changing bonds at start, saddle and product (Å; atoms numbered as listed): C2-Cl3 1.78, 2.70, 3.54; C4-H11 1.09, 1.24, 3.54; Cl3-H11 2.83, 1.75, 1.28